Isomers, calculated energies in kJ/mol (gas phase, electronic energies; best shapes found; machine-learned potential, ±3 kJ/mol)

C=C1C(=O)ON=C(Cl)N1N < C=C1C(=O)NN1/C(Cl)=N\O < C=C1C(=O)ONC2(Cl)NN12 < NN1C(=C=O)CC1(Cl)N=O < C=C=C(O)O/N=C(/Cl)N=N
0, 89, 93, 230, 248

---

C[C@@]1([SiH3])C=NC[C@@H]1S < C=C(/C=N\C)[SiH2]CS < C/N=C\C(C)([SiH3])C=S < C=N[C@@H]1[C@H](S)[C@]1(C)[SiH3]
0, 60, 96, 110